Calculated reaction energies (electronic energies, gas phase; products apart; closed-shell steps only; from a machine-learned potential, ±0.7 kcal/mol)

CCN/C=C(\O)C(O)CC

| product | reaction energy (kcal/mol) |
|---|---|
| CCC=O.CCN/C=C\O | 17.2 |
| C/C=C/C(O)=C/NCC.O | 9.6 |

C#CC(=C=O)C(F)C(C)(C)S

| product | reaction energy (kcal/mol) |
|---|---|
| C#C[C@@H]1C(=O)SC(C)(C)[C@H]1F | -26.3 |
| CC1(C)SC=C=C(C=O)C1F | -2.7 |
| C=C1SC(C)(C)C(F)C1=C=O | -34.4 |
| C=C1C(=O)/C1=C(\F)C(C)(C)S | 19.5 |
| C=C1C[C@@](C)(S)[C@H](F)C1=C=O | -30.6 |

CN[C@@](F)(Cl)[C@](C)(Br)OC

| product | reaction energy (kcal/mol) |
|---|---|
| C/N=C(\F)C(C)(Br)OC.Cl | 11.7 |
| Br.C=C(OC)C(F)(Cl)NC | 19.3 |
| C/N=C(\Cl)C(C)(Br)OC.F | 10.3 |
| C/N=C(/Cl)C(C)(Br)OC.F | 16.7 |
| CN[C@@](F)(Cl)[C@H](CBr)OC | 1.4 |